Calculated relative energies of isomers, kJ/mol (gas phase, no zero-point energy; best shapes found; from a machine-learned potential, ±3 kJ/mol)

C=CC(NC(C)=O)[Se]C  0
C[Se]C1CCOC(C)=N1  7
C[Se]C(C)/C=N\C(C)=O  12
C=C1NC([Se]C)CCO1  70
C=CC(NC(=C)O)[Se]C  106